Computed reactant, transition state and product (gas phase, no zero-point energy; ±0.6 kcal/mol)

FC1=C=CS[C@@H]2C[C@H]12 → C#C/C(F)=C\CC=S

13
reactant, positions in Å
F -1.3 1.8 1.6
C -1.0 0.9 0.7
C -1.5 0.9 -0.6
C -0.8 0.6 -1.7
S 1.0 0.6 -1.7
C 1.2 -0.1 -0.1
C 0.4 -1.3 0.3
C 0.1 -0.0 1.1
H -1.3 0.3 -2.6
H 2.2 -0.1 0.2
H 0.9 -2.1 0.9
H -0.4 -1.6 -0.4
H 0.5 0.0 2.1

13
transition state, 14 kcal/mol above the reactant
F -1.3 1.7 1.7
C -1.0 0.8 0.8
C -1.4 0.9 -0.5
C -1.0 0.7 -1.7
S 1.1 0.4 -1.8
C 1.4 -0.3 -0.4
C 0.5 -1.2 0.3
C -0.1 -0.2 1.2
H -1.4 0.5 -2.7
H 2.3 0.1 0.2
H 1.0 -2.0 0.9
H -0.2 -1.6 -0.4
H 0.2 -0.1 2.2

13
product, -3 kcal/mol relative to the reactant
F -1.6 1.4 1.8
C -1.0 0.7 0.8
C -1.8 0.6 -0.4
C -2.4 0.6 -1.4
S 2.6 -0.2 -1.9
C 2.1 -0.3 -0.3
C 0.8 -0.9 0.1
C 0.1 -0.0 1.1
H -3.0 0.6 -2.3
H 2.7 0.0 0.5
H 1.0 -1.9 0.6
H 0.1 -1.1 -0.8
H 0.5 0.1 2.1

Changing bonds at start, saddle and product (Å; atoms numbered as listed): C4–S5 1.78, 2.15, 5.05; C6–C8 1.56, 2.21, 2.48


C[C@@]1(N)N[C@H]1C#N → C/C(N)=[NH+]\[CH-]C#N (ring opening)

14
reactant, positions in Å
C 0.1 1.5 -0.4
C -0.3 0.0 -0.3
N -1.7 -0.2 -0.4
N 0.6 -0.9 -1.0
C 0.5 -0.9 0.5
C 1.7 -0.5 1.2
N 2.7 -0.1 1.8
H -0.4 2.0 0.4
H 1.1 1.6 -0.3
H -0.3 1.9 -1.3
H -2.2 0.4 0.2
H -2.0 -1.2 -0.2
H 0.1 -1.7 -1.3
H 0.0 -1.7 1.0

14
transition state, 28 kcal/mol above the reactant
C -0.2 1.5 -0.2
C -0.5 0.1 -0.4
N -1.8 -0.2 -0.7
N 0.4 -0.9 -0.5
C 0.9 -1.0 0.8
C 2.2 -0.8 1.1
N 3.4 -0.6 1.3
H -0.7 1.9 0.7
H 0.9 1.6 -0.1
H -0.5 2.1 -1.1
H -2.5 0.5 -0.6
H -2.1 -1.2 -0.8
H 0.3 -1.7 -1.1
H 0.2 -1.2 1.6

14
product, 11 kcal/mol relative to the reactant
C -1.0 1.1 0.6
C -0.6 0.1 -0.4
N -1.3 -0.3 -1.6
N 0.5 -0.5 -0.2
C 1.4 -0.4 0.8
C 2.6 -1.2 0.7
N 3.5 -1.9 0.7
H -1.2 0.7 1.5
H -0.2 1.9 0.7
H -1.9 1.6 0.3
H -1.6 0.5 -2.2
H -2.2 -0.7 -1.3
H 0.7 -1.2 -1.0
H 1.2 0.3 1.6

Bond lengths, start to saddle to product (Å; atoms in order): C2–C5 1.50, 2.12, 2.43


COCO/C(Cc1ccco1)=[S+]\C → C=O.CSC(=O)CC1=[O+]C(C)C=C1 (loss of formaldehyde)

26
reactant, positions in Å
C -0.9 0.9 1.4
C -1.5 -0.2 0.6
O -1.4 -0.4 -0.7
S -2.2 -1.5 1.5
C -2.7 -2.6 0.2
C 0.6 1.0 1.2
C 1.5 2.0 1.1
C 2.8 1.4 1.0
C 2.6 0.0 1.2
O 1.2 -0.2 1.3
H -1.3 1.8 1.0
H -1.2 0.8 2.4
H -3.3 -3.4 0.7
H -1.9 -3.0 -0.3
H -3.4 -2.1 -0.5
H 1.2 3.0 1.0
H 3.7 1.9 0.9
H 3.2 -0.8 1.2
C -0.8 0.7 -1.6
O -0.2 0.1 -2.6
C 1.1 -0.4 -2.2
H -1.7 1.2 -2.0
H -0.2 1.4 -1.0
H 1.6 -0.7 -3.1
H 1.7 0.5 -1.7
H 1.1 -1.2 -1.5

26
transition state, 32 kcal/mol above the reactant
C -0.7 1.0 1.9
C -1.5 0.0 1.0
O -1.5 0.0 -0.2
S -2.5 -1.0 2.0
C -3.3 -2.0 0.7
C 0.7 1.0 1.4
C 1.6 1.9 0.9
C 2.7 1.2 0.4
C 2.5 -0.1 0.6
O 1.3 -0.3 1.2
H -1.1 2.0 1.8
H -0.7 0.7 2.9
H -3.8 -2.8 1.2
H -2.5 -2.4 0.1
H -4.0 -1.4 0.1
H 1.4 3.0 0.9
H 3.6 1.6 -0.0
H 3.1 -1.0 0.6
C -0.5 -0.0 -3.2
O 0.5 -0.6 -3.1
C 1.6 -0.3 -1.4
H -1.1 -0.2 -4.1
H -0.9 0.6 -2.4
H 2.4 -0.0 -2.0
H 0.8 0.3 -1.0
H 1.5 -1.4 -1.2

26
product, -10 kcal/mol relative to the reactant
C -0.4 0.6 1.7
C -1.7 0.6 0.9
O -1.8 1.3 -0.1
S -2.9 -0.5 1.5
C -4.3 -0.2 0.5
C 0.8 0.6 0.9
C 1.2 1.5 -0.1
C 2.4 1.1 -0.5
C 2.9 -0.1 0.2
O 1.7 -0.3 1.1
H -0.4 1.5 2.3
H -0.4 -0.2 2.4
H -5.1 -0.6 1.0
H -4.2 -0.7 -0.5
H -4.4 0.9 0.3
H 0.6 2.3 -0.5
H 3.1 1.6 -1.3
H 3.7 0.1 0.9
C -1.0 -0.8 -2.2
O -0.1 -0.9 -1.3
C 3.1 -1.3 -0.6
H -0.7 -0.9 -3.2
H -2.1 -0.7 -1.9
H 4.0 -1.2 -1.2
H 2.2 -1.5 -1.3
H 3.2 -2.2 0.0

Bond lengths, start to saddle to product (Å; atoms in order): O3–C19 1.54, 3.13, 3.14; O20–C21 1.44, 1.98, 3.34; C9–C21 3.68, 2.18, 1.52